Computed barriers for different R in [R]CCBr (electronic energies, gas phase; closed-shell steps only; lowest routes found; machine-learned potential)

R = fluoromethyl: FCCCBr → CC(Br)CF

| R | barrier (kcal/mol) | reaction energy (kcal/mol) |
|---|---|---|
| dimethylamino | 48.0 ± 0.5 | -9.5 ± 0.4 |
| methoxy | 62.1 ± 0.4 | -6.6 ± 0.3 |
| hydroxymethyl | 62.7 ± 0.3 | -3.0 ± 0.3 |
| acetamido | 63.8 ± 0.5 | -1.8 ± 0.5 |
| cyclopropyl | 64.7 ± 0.4 | -2.8 ± 0.4 |
| isopropenyl | 66.0 ± 0.4 | -2.3 ± 0.4 |
| isopropyl | 67.0 ± 0.4 | -2.1 ± 0.4 |
| methyl | 67.7 ± 0.3 | -2.4 ± 0.3 |
| 2-oxopropyl | 68.7 ± 0.5 | -0.8 ± 0.5 |
| allyl | 68.9 ± 0.5 | -1.7 ± 0.4 |
| dimethylphosphino | 69.0 ± 0.4 | -2.7 ± 0.4 |
| carbamoyl | 69.0 ± 0.4 | -0.6 ± 0.4 |
| silyl | 69.3 ± 0.3 | +0.1 ± 0.3 |
| acetoxy | 69.5 ± 0.5 | -2.2 ± 0.5 |
| acetyl | 72.2 ± 0.4 | -0.2 ± 0.4 |
| formyl | 72.6 ± 0.4 | -1.4 ± 0.3 |
| chloromethyl | 72.6 ± 0.4 | -1.4 ± 0.3 |
| fluoromethyl | 73.3 ± 0.4 | -1.4 ± 0.3 |
| trifluoromethoxy | 74.6 ± 0.6 | -1.3 ± 0.6 |
| fluoro | 75.9 ± 0.3 | -2.7 ± 0.3 |
| difluoromethyl | 77.2 ± 0.4 | +0.3 ± 0.4 |
| chloro | 78.8 ± 0.3 | +1.3 ± 0.3 |
| bromo | 80.1 ± 0.3 | +2.2 ± 0.3 |